[1,3] hydrogen shift: 6 computed examples (electronic energies, gas phase; closed-shell steps only; machine-learned potential, ±0.03 eV)

(barrier, reaction energy; eV)
C=CB/C(C)=N\NCS | C=CB/C(C)=N\[NH2+]C[S-] | 1.59 | +1.01
C=CC(=C)NC(C)=O | C=CC(=C)/N=C(\C)O | 1.85 | +0.42
C=C(/C=C/C#CC)S(C)(=O)=O | C=C(/C=C/C#CC)S(=C)(=O)O | 2.79 | +2.05
C=CC(OC(=O)CC1CC1)S(C)(=O)=O | C=CC(OC(=O)CC1CC1)=S(C)(=O)O | 2.83 | +1.83
O=C(CCCO)/N=C\O | O/C=N\C(O)=C\CCO | 3.18 | +0.66
C=C/C=C/NC(C)=O | C=CC/C=N/C(C)=O | 3.25 | +0.53